Isomers by computed energy, kcal/mol (gas phase, no zero-point energy; best shapes found; ±0.6 kcal/mol)

C=CC#CO[SiH](C)Cl < CC=C=C1O[Si]1(C)Cl < CCC=C=C1O[SiH]1Cl
0.0, 8.6, 22.6

C=C/C(F)=N/C#N < N#CN1CC=C1F < C=C=C(F)NC#N
0.0, 28.0, 31.4

C=C/C(C[SiH3])=C(\F)OC=N < N=COC1(F)CC=C1C[SiH3] < C=C[C@]1([C@H](F)OC=N)C[SiH2]1
0.0, 2.1, 6.7

CON(C)CC(S)C=O < CON(C)C/C(S)=C\O < CON(C)C[C@H]1S[C@@H]1O
0.0, 3.0, 7.1

COC(=O)/C=C/Cl < CO/C=C/C(=O)Cl < COC(Cl)C=C=O
0.0, 6.6, 22.6

CC/C(C)=C(\CO)C(=O)Br < CC/C(C)=C1\COC1(O)Br < C=C(CC)/C(CO)=C(\O)Br
0.0, 18.9, 20.0

CP/C=C/C(C)=O < C=C(O)/C=C/PC < C/C(O)=C\C1CP1 < C=C(O)C/C=P/C < CPC1C=C(O)C1 < CPCC1CC1=O
0.0, 9.8, 11.7, 12.3, 19.9, 27.4

CCC(C)C#CC(=O)O < CCC(C)C1=C=COO1 < CCC(C)C#CC1OO1 < CCC(C)=C=C=COO
0.0, 90.1, 91.3, 96.9

C[C@]1([C@H](F)CF)CS1 < C/C(=C/S)C(F)CF < C/C(CS)=C(\F)CF < C=C(CS)C(F)CF
0.0, 3.0, 4.1, 5.5

ClCC1(Cl)CCCC=C1Br < C=C1[C@@H](Br)CC[C@@]1(Cl)CCl < C=C1CC[C@@](Cl)(CCl)[C@@H]1Br < ClC[C@]1(Cl)CC[C@H]2C[C@]21Br
0.0, 3.8, 4.2, 10.5